COC1=CC(=O)C=CC1=O with 8 partners: lowest computed barriers found (gas phase, no zero-point energy; relative to separate molecules; ±0.7 kcal/mol)

| partner | products | barrier (kcal/mol) | reaction energy (kcal/mol) |
|---|---|---|---|
| nitrone | COC1=CC2(C=CC1=O)OCN(C)O2 | 14 | -10 |
| 1-methoxybutadiene | COC1=CC(=O)[C@@H]2[C@H](OC)C=CC[C@@H]2C1=O | 16 | -33 |
| methyl azide | COC1=CC(=O)[C@H]2[C@H](N=NN2C)C1=O | 18 | -19 |
| isoprene | C=CC(=C)CC1CC(=O)C(OC)=CC1=O | 28 | -20 |
| hydrogen bromide | COC1=CC(O)(Br)C=CC1=O | 15 | -3 |
| 2-methoxybutadiene | COC1=CCC2(C=CC(=O)C=C2OC)OC1 | 32 | -19 |
| phenol | COC1=CC(=O)C[C@H]([C@@H]2C=CC=CC2=O)C1=O | 39 | 0 |
| vinyl alcohol | COC1=CC(O)(CC=O)C=CC1=O | 18 | -15 |